Computed reactant, transition state and product (gas phase, no zero-point energy; ±0.03 eV)

C#CC(=C=NC(N)O)C(C)C → C=C=C(C#N)C(C)C.N=CO

Reactant (Å):
C -2.719 1.661 -0.307
C -1.727 0.973 -0.341
C -0.588 0.114 -0.343
C 0.526 0.511 -0.935
N 1.546 0.832 -1.518
C 2.635 1.577 -0.807
N 2.576 1.642 0.608
O 3.829 0.941 -1.135
C -0.676 -1.256 0.311
C -1.724 -2.110 -0.394
C -0.988 -1.123 1.799
H -3.584 2.277 -0.284
H 2.578 2.589 -1.215
H 1.739 2.107 0.926
H 2.622 0.716 1.011
H 3.742 0.624 -2.038
H 0.302 -1.727 0.195
H -1.786 -3.095 0.069
H -1.483 -2.236 -1.448
H -2.705 -1.639 -0.323
H -1.941 -0.614 1.939
H -0.218 -0.550 2.314
H -1.055 -2.107 2.261

Transition state (Å), 0.81 eV above it:
C -1.525 2.080 0.430
C -1.099 1.006 0.022
C -0.384 -0.144 -0.355
C 0.523 0.057 -1.359
N 1.370 0.406 -2.114
C 2.273 1.925 -0.780
N 1.758 1.852 0.415
O 3.548 1.592 -0.912
C -0.593 -1.502 0.287
C -1.618 -2.333 -0.485
C -1.010 -1.368 1.746
H -2.167 2.912 0.592
H 1.786 2.541 -1.518
H 0.774 2.084 0.555
H 2.208 1.265 1.099
H 3.695 1.374 -1.839
H 0.365 -2.030 0.249
H -1.740 -3.321 -0.037
H -1.309 -2.459 -1.522
H -2.586 -1.830 -0.480
H -1.957 -0.833 1.824
H -0.270 -0.814 2.325
H -1.138 -2.351 2.198

Product (Å), at -0.92 eV:
C -1.083 2.101 0.649
C -0.730 0.974 0.098
C -0.302 -0.141 -0.455
C 0.557 -0.011 -1.597
N 1.316 0.091 -2.469
C 2.390 2.144 0.018
N 2.321 2.645 1.176
O 3.262 1.181 -0.352
C -0.591 -1.545 0.041
C -1.342 -2.334 -1.030
C -1.352 -1.525 1.356
H -2.014 2.584 0.387
H 1.717 2.483 -0.765
H -0.424 2.576 1.366
H 3.018 2.216 1.785
H 3.027 0.875 -1.238
H 0.380 -2.022 0.201
H -1.483 -3.365 -0.706
H -0.796 -2.346 -1.972
H -2.322 -1.892 -1.207
H -2.324 -1.048 1.232
H -0.805 -0.985 2.126
H -1.516 -2.546 1.701

Bond lengths, start to saddle to product (Å; atoms in order): N5-C6 1.50, 2.21, 3.40; N7-H14 1.01, 1.02, 2.75; C1-H14 4.65, 2.30, 1.08


CS(=O)C[Si](C)(C)Cl.[CH2-]C#N → C/S([O-])=C\[Si](C)(C)Cl.CC#N (hydrogen transfer between molecules)

Reactant (Å):
C -0.158 0.297 0.190
Si -1.366 -1.002 -0.385
C -0.979 -1.487 -2.126
C -3.133 -0.463 -0.175
Cl -1.120 -2.669 0.832
S -0.382 0.871 1.868
C 0.958 2.057 1.837
O -1.658 1.652 1.922
H -0.224 1.172 -0.465
H 0.870 -0.087 0.131
H -1.315 -0.701 -2.807
H -1.487 -2.414 -2.395
H 0.100 -1.596 -2.250
H -3.328 0.408 -0.803
H -3.323 -0.173 0.857
H -3.817 -1.262 -0.464
H 1.031 2.498 2.829
H 0.707 2.820 1.100
H 1.871 1.521 1.554
C 3.414 -0.054 0.257
C 2.894 -0.476 -0.965
N 2.344 -0.808 -1.955
H 3.785 -0.848 0.897
H 4.054 0.822 0.209

Transition state (Å), 0.31 eV above it:
C -0.069 0.485 0.227
Si -1.233 -0.848 -0.240
C -1.010 -1.310 -2.026
C -3.033 -0.532 0.126
Cl -0.751 -2.542 0.892
S -0.250 1.084 1.857
C 1.167 2.191 1.841
O -1.435 1.994 2.003
H -0.128 1.328 -0.473
H 1.204 0.023 0.098
H -1.327 -0.481 -2.664
H -1.617 -2.182 -2.276
H 0.035 -1.525 -2.251
H -3.383 0.313 -0.470
H -3.165 -0.266 1.174
H -3.647 -1.405 -0.105
H 1.214 2.683 2.810
H 1.006 2.924 1.051
H 2.067 1.609 1.649
C 2.632 -0.447 -0.118
C 2.697 -0.893 -1.467
N 2.639 -1.226 -2.585
H 2.793 -1.263 0.584
H 3.336 0.366 0.061

Product (Å), at -0.49 eV:
C -0.457 0.831 -0.103
Si -1.366 -0.657 -0.376
C -1.730 -0.979 -2.182
C -2.903 -0.857 0.666
Cl -0.305 -2.484 0.127
S -0.692 1.725 1.316
C 1.020 2.115 1.763
O -1.256 3.099 1.074
H 0.131 1.312 -0.884
H 1.855 -0.218 -0.145
H -2.438 -0.238 -2.556
H -2.144 -1.976 -2.336
H -0.815 -0.899 -2.770
H -3.647 -0.112 0.381
H -2.666 -0.710 1.720
H -3.327 -1.854 0.542
H 1.005 2.810 2.602
H 1.486 2.588 0.897
H 1.542 1.198 2.030
C 2.796 -0.739 0.046
C 3.548 -0.935 -1.187
N 4.159 -1.090 -2.157
H 2.553 -1.701 0.488
H 3.392 -0.152 0.741

Bond lengths, start to saddle to product (Å; atoms in order): C1-H10 1.10, 1.36, 2.54; H10-C20 2.55, 1.52, 1.09